Computed activation energies (gas phase, no zero-point energy; closed-shell steps only; machine-learned potential)

OC[C:4]#C[N:3]1C[N:2]1[CH3:1]>>OC[CH:4]=C=[N:3]C[N:2]=[CH2:1]
broken C1–H5, N2–N3; formed C4–H5
activation energy 0.74 ± 0.03 eV

C[N:1]1C[N:2]1C#C[CH2:3]O>>C[NH:1]C[N:2]=C=C=[CH:3]O
broken N1–N2, C3–H4; formed N1–H4
activation energy 1.96 ± 0.03 eV

* * *

C(=C1/C(=[O:3])[C@H]2C[C@@H]1C2)/[O:2][CH3:1]>>C(C1=C([O:3][CH3:1])[C@H]2C[C@@H]1C2)=[O:2]
broken C1–O2; formed C1–O3
activation energy 2.85 ± 0.02 eV

C1[C@H]2C[C@@H]1/C(=[CH:2]/O[CH3:1])C2=[O:3]>>C1[C@H]2C[C@@H]1C1=C2[CH2:2]O[CH2:1][O:3]1
broken C1–H4; formed C1–O3, C2–H4
activation energy 3.44 ± 0.09 eV